Lowest calculated barriers found (gas phase, no zero-point energy; products in contact; ±2 kJ/mol)

reaction, reaction energy, barrier (kJ/mol)
N#CCCCC(=O)[O-]>>C=C([O-])O.C=CC#N,191,207
N#CCCCC(=O)[O-]>>C=CCC(=O)O.[C-]#N,73,213
N#CCCCC(=O)[O-]>>N#CCC/C=C(\[O-])O,92,226
N#CCCCC(=O)[O-]>>C=CCC#N.O=[C-]O,262,302
N#CCCCC(=O)[O-]>>C=C=N.C=CC(=O)[O-],167,308
N#CCCCC(=O)[O-]>>O=C1CCCO1.[C-]#N,90,353
O=C([O-])CCCCl>>O=C1CCCO1.[Cl-],-56,49
O=C([O-])CCCCl>>C=CCC(=O)O.[Cl-],-68,106
O=C([O-])CCCCl>>[O-]/C(O)=C\CCCl,101,220